Computed reactions and their energies (gas phase, no zero-point energy; reactants and products apart)

Reactant: CC(=O)NCC(=O)F.N
Product: CC(=O)NCC(N)=O.F
Reaction energy: -40 ± 3 kJ/mol

Reactant: CC(=O)NCC(=O)F.N
Product: CC(=O)NCC(N)(O)F
Reaction energy: -42 ± 3 kJ/mol


Reactant: N.NCC(=O)F
Product: F.NCC(N)=O
Reaction energy: -32 ± 2 kJ/mol

Reactant: N.NCC(=O)F
Product: NCC(N)(O)F
Reaction energy: -29 ± 2 kJ/mol


Reactant: N.NC(=O)CC(=O)F
Product: F.NC(=O)CC(N)=O
Reaction energy: -39 ± 2 kJ/mol

Reactant: N.NC(=O)CC(=O)F
Product: NC(=O)CC(N)(O)F
Reaction energy: -24 ± 2 kJ/mol


Reactant: N.O=C(F)COc1ccccc1
Product: F.NC(=O)COc1ccccc1
Reaction energy: -45 ± 4 kJ/mol

Reactant: N.O=C(F)COc1ccccc1
Product: NC(O)(F)COc1ccccc1
Reaction energy: -36 ± 4 kJ/mol

Reactant: N.O=C(F)COc1ccccc1
Product: NC1C=CC=C(OCC(=O)F)C1
Reaction energy: 71 ± 4 kJ/mol

Reactant: N.O=C(F)COc1ccccc1
Product: NC1CC=CC=C1OCC(=O)F
Reaction energy: 71 ± 4 kJ/mol


Reactant: N.O=C(F)Cc1ccccc1
Product: F.NC(=O)Cc1ccccc1
Reaction energy: -33 ± 3 kJ/mol

Reactant: N.O=C(F)Cc1ccccc1
Product: NC(O)(F)Cc1ccccc1
Reaction energy: -29 ± 3 kJ/mol

Reactant: N.O=C(F)Cc1ccccc1
Product: NC1(CC(=O)F)C=CCC=C1
Reaction energy: 81 ± 3 kJ/mol

Reactant: N.O=C(F)Cc1ccccc1
Product: NC1C=C(CC(=O)F)C=CC1
Reaction energy: 79 ± 3 kJ/mol

Reactant: N.O=C(F)Cc1ccccc1
Product: NC1C=CC(CC(=O)F)=CC1
Reaction energy: 79 ± 3 kJ/mol

Reactant: N.O=C(F)Cc1ccccc1
Product: NC1(CC(=O)F)C=CC=CC1
Reaction energy: 75 ± 3 kJ/mol


Reactant: COCC(=O)F.N
Product: COCC(N)=O.F
Reaction energy: -40 ± 2 kJ/mol

Reactant: COCC(=O)F.N
Product: COCC(N)(O)F
Reaction energy: -29 ± 2 kJ/mol


Reactant: NCC(=O)F.Nc1ccccc1
Product: N=C1C=CC=C[C@@H]1[C@](O)(F)CN
Reaction energy: 85 ± 4 kJ/mol

Reactant: NCC(=O)F.Nc1ccccc1
Product: N=C1C=CC=C[C@@H]1O[C@@H](F)CN
Reaction energy: 147 ± 4 kJ/mol

Reactant: NCC(=O)F.Nc1ccccc1
Product: NC1(NCC(=O)F)C=CC=CC1
Reaction energy: 69 ± 4 kJ/mol


Reactant: Nc1ccccc1.O=C(F)CC(F)F
Product: N=C1C=CC=C[C@@H]1[C@](O)(F)CC(F)F
Reaction energy: 77 ± 4 kJ/mol

Reactant: Nc1ccccc1.O=C(F)CC(F)F
Product: OC(F)(CC(F)F)Nc1ccccc1
Reaction energy: -29 ± 4 kJ/mol

Reactant: Nc1ccccc1.O=C(F)CC(F)F
Product: NC1=C[C@@H]2C=C[C@H]1O[C@@]2(F)CC(F)F
Reaction energy: 129 ± 4 kJ/mol

Reactant: Nc1ccccc1.O=C(F)CC(F)F
Product: N=C1C=CC=C[C@@H]1O[C@H](F)CC(F)F
Reaction energy: 140 ± 4 kJ/mol

Reactant: Nc1ccccc1.O=C(F)CC(F)F
Product: NC1=CCC=C[C@@H]1[C@@H](C(=O)F)C(F)F
Reaction energy: 53 ± 4 kJ/mol


Reactant: CCC(=O)F.Nc1ccccc1
Product: CCC(O)(F)Nc1ccccc1
Reaction energy: -20 ± 4 kJ/mol

Reactant: CCC(=O)F.Nc1ccccc1
Product: CC[C@@]1(F)O[C@@H]2C=C[C@H]1C(N)=C2
Reaction energy: 130 ± 4 kJ/mol

Reactant: CCC(=O)F.Nc1ccccc1
Product: CC[C@@]1(F)O[C@H]2C=C[C@@H]1C=C2N
Reaction energy: 135 ± 4 kJ/mol

Reactant: CCC(=O)F.Nc1ccccc1
Product: CC[C@@]1(F)O[C@H]2C=C[C@]1(N)C=C2
Reaction energy: 152 ± 4 kJ/mol

Reactant: CCC(=O)F.Nc1ccccc1
Product: CC[C@@H](F)O[C@H]1C=CC=CC1=N
Reaction energy: 146 ± 4 kJ/mol

Reactant: CCC(=O)F.Nc1ccccc1
Product: NC1(CCC(=O)F)C=CCC=C1
Reaction energy: 70 ± 4 kJ/mol

Reactant: CCC(=O)F.Nc1ccccc1
Product: CC[C@@H](F)O[C@@H]1C=CC=CC1=N
Reaction energy: 147 ± 4 kJ/mol

Reactant: CCC(=O)F.Nc1ccccc1
Product: NC1=CC(CCC(=O)F)C=CC1
Reaction energy: 45 ± 4 kJ/mol


Reactant: C#CCC(=O)F.Nc1ccccc1
Product: NC1=C[C@@H]2C=C[C@H]1C=C2CC(=O)F
Reaction energy: -35 ± 4 kJ/mol

Reactant: C#CCC(=O)F.Nc1ccccc1
Product: C=C(CC(=O)F)C1C=CC=CC1=N
Reaction energy: -51 ± 4 kJ/mol

Reactant: C#CCC(=O)F.Nc1ccccc1
Product: C#C/C=C(/F)OC1CC=CC=C1N
Reaction energy: 145 ± 4 kJ/mol

Reactant: C#CCC(=O)F.Nc1ccccc1
Product: C#CC[C@@H](F)O[C@H]1C=CC=CC1=N
Reaction energy: 131 ± 4 kJ/mol

Reactant: C#CCC(=O)F.Nc1ccccc1
Product: F[C@@H]1C=[C-][C@H]([NH2+]c2ccccc2)O1
Reaction energy: 168 ± 4 kJ/mol


Reactant: Nc1ccccc1.O=C(F)CC1CO1
Product: F.O=C(CC1CO1)Nc1ccccc1
Reaction energy: -43 ± 4 kJ/mol

Reactant: Nc1ccccc1.O=C(F)CC1CO1
Product: N=C1C=CC=C[C@@H]1[C@](O)(F)C[C@H]1CO1
Reaction energy: 75 ± 4 kJ/mol

Reactant: Nc1ccccc1.O=C(F)CC1CO1
Product: NC1=C[C@@H]([C@@H]2O[C@@H]2CC(=O)F)C=CC1
Reaction energy: 29 ± 4 kJ/mol

Reactant: Nc1ccccc1.O=C(F)CC1CO1
Product: NC1=C[C@@H]([C@@]2(CC(=O)F)CO2)C=CC1
Reaction energy: 25 ± 4 kJ/mol


Reactant: B.O=C(F)CCl
Product: BF.O=CCCl
Reaction energy: -156 ± 2 kJ/mol